[1,3] shift of a group, calculated (electronic energies, gas phase; closed-shell steps only; machine-learned potential)

barrier, reaction energy in kJ/mol
CC(C)=C(C)OC=O → CC(=O)C(C)(C)C=O: 210 ± 2, -10 ± 1
CC#CC(CC(C)C)(OC)OC → COC(C)=C=C(CC(C)C)OC: 243 ± 2, -21 ± 2
O=NC#CSCC1CNC1 → N#CC(=O)SCC1CNC1: 258 ± 3, -377 ± 3
C#COCCC(C)S → CC(S)CCC=C=O: 279 ± 2, -162 ± 2
O=C=CC1=CCC1 → O=C1C=C=CCC1: 302 ± 1, 43 ± 1